Loss of water, calculated (electronic energies, gas phase; products apart; closed-shell steps only; from a machine-learned potential, ±2 kJ/mol)

(barrier, reaction energy; kJ/mol)
- C[C@]1(CO)N=CC[C@H]1O → CC1(CO)C=CC=N1.O: 277, 49
- NC(O)OCO → N=COCO.O: 219, 31
- CC(O)C(=O)N(O)CF → CC(O)C(=O)/N=C\F.O: 309, -90
- C[C@H](O)[C@H](N)[C@H](C)C(=S)CP → C=C[C@H](N)[C@H](C)C(=S)CP.O: 288, 66
- CC[C@H](C)[C@@H](O)P → CCC(C)C=P.O: 215, 35
- OC[C@H]1N=CS[C@@H]1F → C=C1N=CSC1F.O: 281, 45